Partners for FC(F)(F)O[SiH2]Cl: lowest calculated barriers found (gas phase, electronic energies; reactants and products apart; closed-shell steps only; from a machine-learned potential, ±0.7 kcal/mol)

barrier and reaction energy in kcal/mol
ethanol → CCO[SiH2]OC(F)(F)F.Cl   14.2   -5.0
boron trifluoride → FB(F)OC(F)(F)F.F[SiH2]Cl   15.8   2.8
formonitrile oxide → C=NO[SiH](Cl)OC(F)(F)F   18.0   -64.0
borane → BF.O=C(F)F.[SiH3]Cl   18.7   -4.0
water → OC(F)(F)F.O[SiH2]Cl   23.9   -2.5
cyclopentadiene → FC(F)(F)O[Si@H](Cl)[C@H]1C=CCC1   24.1   -30.9
hydrogen fluoride → Cl.F[SiH2]OC(F)(F)F   25.3   -12.2
hydrogen bromide → Cl[SiH2]Br.OC(F)(F)F   25.9   -1.2
1-methoxybutadiene → COC/C=C\C[SiH](Cl)OC(F)(F)F   26.1   -27.8
2-methoxybutadiene → C/C=C(\C[SiH](Cl)OC(F)(F)F)OC   27.5   -34.0
1,3-butadiene → C/C=C\C[SiH](Cl)OC(F)(F)F   28.1   -35.2
acetic acid → CC(=O)Cl.O[SiH2]OC(F)(F)F   35.9   7.0
imidazole → FC(F)(F)O[Si@H](Cl)[C@@H]1C=NCN1   36.9   -3.1
silane → FC(F)(F)O[SiH3].[SiH3]Cl   37.5   1.6
formic acid → O=CCl.O[SiH2]OC(F)(F)F   38.4   8.2
methylamine → NC[SiH2]Cl.OC(F)(F)F   74.3   22.2